Isomers, calculated energies in kcal/mol (gas phase, electronic energies; best shapes found; machine-learned potential, ±0.7 kcal/mol)

O=C1N[C@@]2(CBr)C[C@@]2(Cl)S1 < N=C1O[C@@]2(CBr)C[C@@]2(Cl)S1 < OC(=S)NCC(Cl)=C=CBr < NC(=O)SC1(Cl)C/C1=C/Br < N=C(O)SC1(Cl)C/C1=C/Br
0.0, 22.4, 26.6, 27.0, 42.1

C=CC(N)C/C=C(/F)BO < C=CC(F)(BO)C/C=C/N < C=C[C@@H]1C[C@H]([C@H](F)BO)N1 < C=[C-]C([NH3+])C/C=C(/F)BO
0.0, 1.9, 13.9, 72.6

C/N=C1/C(=O)OC=C1N < C/N=C(/C=O)C(N)=C=O < C/N=C1/[C@@H]2OC(=O)[C@]12N
0.0, 18.4, 40.7

N=C1N=C(CN)C1=O < NC1=NC2(CN2)C1=O < N=C(N)C(=O)C1=NC1 < N=C1NC2(CN2)C1=O
0.0, 7.0, 7.7, 9.4